Lowest calculated barriers found (gas phase, electronic energies; reactants and products apart; closed-shell steps only)

Reactant: CC[C@@]1(S)CCC[C@H]1C
Product: CCC1=C(C)CCC1.S
Barrier: 59 ± 1 kcal/mol
Reaction energy: 16 ± 1 kcal/mol

Reactant: CC[C@@]1(S)CCC[C@H]1C
Product: C/C=C1/CCCC1C.S
Barrier: 63 ± 1 kcal/mol
Reaction energy: 19 ± 1 kcal/mol

Reactant: CC[C@@]1(S)CCC[C@H]1C
Product: CCC1=CCCC1C.S
Barrier: 63 ± 1 kcal/mol
Reaction energy: 17 ± 1 kcal/mol

Reactant: CC[C@@]1(S)CCC[C@H]1C
Product: CCCCCC(=S)CC
Barrier: 73 ± 1 kcal/mol
Reaction energy: 12 ± 1 kcal/mol

Reactant: CC[C@@]1(S)CCC[C@H]1C
Product: CCCC(C)C(=S)CC
Barrier: 74 ± 1 kcal/mol
Reaction energy: 10 ± 1 kcal/mol

Reactant: CC[C@@]1(S)CCC[C@H]1C
Product: CC.CC1CCCC1=S
Barrier: 77 ± 1 kcal/mol
Reaction energy: 16 ± 1 kcal/mol

Reactant: OC/C(O)=N\S
Product: O=C(CO)NS
Barrier: 33 ± 1 kcal/mol
Reaction energy: -13 ± 1 kcal/mol

Reactant: OC/C(O)=N\S
Product: OC/C(O)=[NH+]\[S-]
Barrier: 49 ± 1 kcal/mol
Reaction energy: 8 ± 1 kcal/mol

Reactant: OC/C(O)=N\S
Product: CO.O=C=NS
Barrier: 90 ± 1 kcal/mol
Reaction energy: 11 ± 1 kcal/mol

Reactant: CC[C@@](C)(S)C[C@H](F)C#N
Product: CC[C@]1(C)C[C@H](F)C(=N)S1
Barrier: 61 ± 1 kcal/mol
Reaction energy: -10 ± 1 kcal/mol

Reactant: CC[C@@](C)(S)C[C@H](F)C#N
Product: CC.CC(=S)CC(F)C#N
Barrier: 76 ± 1 kcal/mol
Reaction energy: 19 ± 1 kcal/mol

Reactant: CC[C@@](C)(S)C[C@H](F)C#N
Product: CC(F)C#N.CCC(C)=S
Barrier: 82 ± 1 kcal/mol
Reaction energy: 17 ± 1 kcal/mol

Reactant: CC[C@@](C)(S)C[C@H](F)C#N
Product: C.CCC(=S)CC(F)C#N
Barrier: 88 ± 2 kcal/mol
Reaction energy: 17 ± 1 kcal/mol

Reactant: CCSC(C)(F)F
Product: C/C=[S+]/[C-](C)F.F
Barrier: 66 ± 1 kcal/mol
Reaction energy: 60 ± 1 kcal/mol

Reactant: CCSC(C)(F)F
Product: C=C(F)SCC.F
Barrier: 69 ± 1 kcal/mol
Reaction energy: 22 ± 1 kcal/mol

Reactant: CCSC(C)(F)F
Product: C=C.CC(F)(F)S
Barrier: 74 ± 1 kcal/mol
Reaction energy: 26 ± 1 kcal/mol

Reactant: CCSC(C)(F)F
Product: CC(F)=S.CCF
Barrier: 79 ± 1 kcal/mol
Reaction energy: 22 ± 1 kcal/mol

Reactant: CCSC(C)(F)F
Product: C=C(F)F.CCS
Barrier: 79 ± 1 kcal/mol
Reaction energy: 30 ± 1 kcal/mol

Reactant: C=C(C/C(C)=C\C)OCN
Product: C/C=C(/C)CC(C)=O.C=N
Barrier: 38 ± 1 kcal/mol
Reaction energy: 7 ± 1 kcal/mol

Reactant: CC(C)=C=NCBr
Product: C=NC(Br)=C(C)C
Barrier: 35 ± 1 kcal/mol
Reaction energy: -9 ± 1 kcal/mol

Reactant: CC(C)=C=NCBr
Product: C=C(C)/C=N/CBr
Barrier: 70 ± 1 kcal/mol
Reaction energy: -12 ± 1 kcal/mol

Reactant: CC(C)=C=NCBr
Product: CC(C)=C/N=C/Br
Barrier: 71 ± 1 kcal/mol
Reaction energy: -10 ± 1 kcal/mol

Reactant: CC#CC.C[C@@H]1S[C@]1(C)P
Product: C/C=C(\C)[C@@]1(C)S[C@]1(C)P
Barrier: 59 ± 1 kcal/mol
Reaction energy: -33 ± 1 kcal/mol

Reactant: C=C(C)N(OC)P(C)CBr
Product: C=O.CC(C)=NP(C)CBr
Barrier: 29 ± 1 kcal/mol
Reaction energy: -26 ± 1 kcal/mol

Reactant: C=C(C)N(OC)P(C)CBr
Product: COC/C(C)=N/P(C)CBr
Barrier: 44 ± 2 kcal/mol
Reaction energy: -33 ± 1 kcal/mol

Reactant: C=C(C)N(OC)P(C)CBr
Product: C=C(C)NP(C)CBr.C=O
Barrier: 48 ± 2 kcal/mol
Reaction energy: -25 ± 1 kcal/mol